Calculated reaction energies (gas phase, no zero-point energy)

product, reaction energy (kJ/mol)

# Nc1cc(S)on1
NC1=NC1C(=O)S	1 ± 2  ([1,3] shift of a group)
NC1=NOC(=S)C1	11 ± 2
N=c1cc(S)o[nH]1	81 ± 2  ([1,3] hydrogen shift)
N/C(=C/C=S)N=O	147 ± 9
[NH-]C1=NOC(=[SH+])C1	197 ± 2  ([1,3] hydrogen shift)
# C=Cc1cc(S)no1
C=Cc1cc(=S)[nH]o1	31 ± 2  ([1,3] hydrogen shift)